Computed reactions, easiest found (gas phase, electronic energies; reactants and products apart; from a machine-learned potential)

**C/C(Cl)=C(\N)Br.Cc1cnoc1O**
- C[C@H]1C=NO[C@]1(O)[C@](C)(Cl)C(=N)Br: activation energy 35.1 ± 1.0 kcal/mol; ΔE -13.1 ± 0.9 kcal/mol  (addition)

**CC(O)/N=N\C(=O)Cl**
- CC1N=NC(=O)O1.Cl: activation energy 24.8 ± 0.6 kcal/mol; ΔE -9.6 ± 0.6 kcal/mol  (loss of hydrogen chloride)
- C/C(O)=N/N=C(\O)Cl: activation energy 43.0 ± 0.6 kcal/mol; ΔE -20.1 ± 0.6 kcal/mol  ([1,5] hydrogen shift)
- CC1ON1/N=C(\O)Cl: activation energy 44.2 ± 0.6 kcal/mol; ΔE 40.7 ± 0.6 kcal/mol
- C/C(O)=N/N=C=O.Cl: activation energy 45.1 ± 0.6 kcal/mol; ΔE -10.9 ± 0.6 kcal/mol  (loss of hydrogen chloride)

**N#C[C@H]1NO[C@@H]1F**
- N#CC=N.O=CF: activation energy 38.1 ± 2.1 kcal/mol; ΔE -40.4 ± 0.5 kcal/mol  (retro-[2+2] cycloaddition)
- F.N#CC1=CON1: activation energy 61.7 ± 0.5 kcal/mol; ΔE 16.9 ± 0.5 kcal/mol  (loss of hydrogen fluoride)
- N#C/C(=C\F)NO: activation energy 81.2 ± 0.5 kcal/mol; ΔE -3.4 ± 0.5 kcal/mol